Ring opening, calculated barrier and reaction energy (gas phase, electronic energies; machine-learned potential, ±1.8 kJ/mol)

barrier, reaction energy in kJ/mol
CC#CC1CN1CBr | C=[N+]([CH-]C#CC)CBr | 186 | 66
CCC1(Br)C=CC1 | C=C/C=C(/Br)CC | 148 | -36
C=C1C(CC)=C(OC)C1C | C=C=C(CC)/C(=C/C)OC | 175 | 47
CC1=CNC1=S | CC(=C=S)C=N | 70 | -44
CNC1=C(N)C1 | C=C([C]N)NC | 120 | -23
CO[C]C1=C(C)C1C | C/C=C(/C)C#COC | 37 | -207